Lowest calculated barriers found (gas phase, no zero-point energy; products apart; closed-shell steps only)

# C=C1CCC(=O)C(=S)O1
- O=C1CCC(=O)C(=S)C1: barrier 54.5 ± 0.7 kcal/mol; reaction energy -13.3 ± 0.6 kcal/mol  ([1,3] shift of a group)
- C=C1COC(=C)C(=S)O1: barrier 61.2 ± 0.6 kcal/mol; reaction energy 16.0 ± 0.6 kcal/mol  ([3,3] sigmatropic shift)
- C#CCCC(=O)C(=O)S: barrier 62.5 ± 0.7 kcal/mol; reaction energy 14.5 ± 0.7 kcal/mol
- C=C=CCC(=O)C(=O)S: barrier 66.0 ± 0.7 kcal/mol; reaction energy 13.9 ± 0.7 kcal/mol
- C=C1CC=C(O)C(=S)O1: barrier 69.5 ± 0.6 kcal/mol; reaction energy -3.2 ± 0.6 kcal/mol  ([1,3] hydrogen shift)

# CCC(C)(C)CF
- CCC(C)(F)CC: barrier 82.2 ± 0.5 kcal/mol; reaction energy -5.2 ± 0.5 kcal/mol
- CCC1(C)CC1.F: barrier 83.6 ± 0.5 kcal/mol; reaction energy 18.9 ± 0.5 kcal/mol  (loss of hydrogen fluoride)
- CC1CC1(C)C.F: barrier 84.2 ± 0.5 kcal/mol; reaction energy 18.3 ± 0.5 kcal/mol  (loss of hydrogen fluoride)
- CCCC(C)(C)F: barrier 84.2 ± 0.5 kcal/mol; reaction energy -5.6 ± 0.5 kcal/mol
- CC=C(C)C.CF: barrier 93.0 ± 2.1 kcal/mol; reaction energy 24.9 ± 0.5 kcal/mol  (loss of fluoromethane)
- CC1(C)CCC1.F: barrier 97.1 ± 0.5 kcal/mol; reaction energy 16.4 ± 0.5 kcal/mol  (loss of hydrogen fluoride)
- C=C(C)CC.CF: barrier 105.6 ± 0.5 kcal/mol; reaction energy 25.9 ± 0.5 kcal/mol  (loss of fluoromethane)

# CC(C)CC(=O)[O-]
- CC(C)/C=C(\[O-])O: barrier 53.5 ± 0.3 kcal/mol; reaction energy 24.1 ± 0.3 kcal/mol  ([1,3] hydrogen shift)
- C=C([O-])OC(C)C: barrier 103.2 ± 0.3 kcal/mol; reaction energy 33.3 ± 0.3 kcal/mol  ([1,3] shift of a group)

# CC(=O)OC(C)=C1C=CC(=[NH2+])C=C1
- C=C(OC(C)=[OH+])c1ccc(N)cc1: barrier 30.8 ± 0.9 kcal/mol; reaction energy 21.3 ± 0.9 kcal/mol  ([1,5] hydrogen shift)

# C[C@]1(O)C[C@@]1(C)NN
- C=C(C)C(C)=O.NN: barrier 40.8 ± 0.6 kcal/mol; reaction energy -0.8 ± 0.6 kcal/mol
- C/C(=N\N)C(C)(C)O: barrier 49.3 ± 0.6 kcal/mol; reaction energy -23.6 ± 0.6 kcal/mol
- C=C(O)C(C)(C)NN: barrier 71.3 ± 0.6 kcal/mol; reaction energy -11.6 ± 0.6 kcal/mol
- C=C1CC1(C)O.NN: barrier 75.0 ± 0.6 kcal/mol; reaction energy 36.3 ± 0.6 kcal/mol

# FC#C/C=C\C1=CC1
- FC1=C=CC=C2CC12: barrier 25.0 ± 0.6 kcal/mol; reaction energy -8.3 ± 0.6 kcal/mol  (ring closure (ring of 6))
- C=C1C=CC([C]F)=C1: barrier 35.3 ± 0.7 kcal/mol; reaction energy -28.4 ± 2.1 kcal/mol  ([1,5] shift of a group)

# CC(C)(N)N/C=C/N
- CC(C)=N.N=CCN: barrier 45.9 ± 0.6 kcal/mol; reaction energy 12.4 ± 0.6 kcal/mol
- CC(C)=N/C=C/N.N: barrier 55.9 ± 0.6 kcal/mol; reaction energy 7.1 ± 0.6 kcal/mol  (loss of ammonia)
- CC(C)=N.N/C=C/N: barrier 57.6 ± 0.6 kcal/mol; reaction energy 14.7 ± 0.6 kcal/mol
- CC(C)(N)/N=C/CN: barrier 65.1 ± 0.6 kcal/mol; reaction energy -3.1 ± 0.6 kcal/mol  ([1,3] hydrogen shift)
- CC1(C)NCC(N)N1: barrier 69.1 ± 0.6 kcal/mol; reaction energy -11.2 ± 0.6 kcal/mol

# C/C=N\C(F)/C=N/C
- C=C/N=C\C=N\C.F: barrier 47.7 ± 0.6 kcal/mol; reaction energy 12.5 ± 0.6 kcal/mol  (loss of hydrogen fluoride)

# CC1=C=C(C=O)[C@H](C)N[C@H]1N
- CC#C/C(=C/O)C(C)NC=N: barrier 15.6 ± 0.8 kcal/mol; reaction energy -18.5 ± 0.8 kcal/mol

# C=C(F)CC(Cl)N=S
- C=C(F)CS/N=C/Cl: barrier 11.2 ± 2.1 kcal/mol; reaction energy -16.3 ± 2.1 kcal/mol  ([3,3] sigmatropic shift)
- C=C(F)C/C(Cl)=N\S: barrier 52.2 ± 2.1 kcal/mol; reaction energy -18.3 ± 2.1 kcal/mol  ([1,3] hydrogen shift)

# CCC(C)(C)COC
- C=O.CCC(C)(C)C: barrier 89.5 ± 2.0 kcal/mol; reaction energy 9.1 ± 0.3 kcal/mol  (loss of formaldehyde)
- CCCC(C)(C)OC: barrier 99.8 ± 0.4 kcal/mol; reaction energy -1.5 ± 0.3 kcal/mol
- C=C(C)CC.COC: barrier 113.5 ± 0.3 kcal/mol; reaction energy 25.5 ± 0.3 kcal/mol

# CCC(=S)C(C)Br
- CC/C(S)=C(/C)Br: barrier 52.9 ± 0.5 kcal/mol; reaction energy 2.1 ± 0.5 kcal/mol  ([1,3] hydrogen shift)
- Br.C=CC(=S)CC: barrier 53.1 ± 2.1 kcal/mol; reaction energy 19.1 ± 0.5 kcal/mol  (loss of hydrogen bromide)
- C/C=C(/S)C(C)Br: barrier 58.8 ± 0.5 kcal/mol; reaction energy 2.2 ± 0.5 kcal/mol  ([1,3] hydrogen shift)
- C/C=C(\S)C(C)Br: barrier 63.4 ± 0.5 kcal/mol; reaction energy 0.4 ± 0.5 kcal/mol  ([1,3] hydrogen shift)
- C=C.CC(Br)C=S: barrier 70.1 ± 2.1 kcal/mol; reaction energy 30.4 ± 0.5 kcal/mol  (loss of ethylene)